Substituent effects on [R]CC=N with dimethylamine, calculated (gas phase, electronic energies; reactants and products apart; closed-shell steps only; lowest routes found; ±0.03 eV)

R = trifluoromethyl: CNC.N=CCC(F)(F)F → CC(F)(F)F.CN(C)C=N

| R | barrier relative to R = H (eV) | reaction energy (eV) |
|---|---|---|
| trifluoromethyl | -0.58 | -0.57 |
| 2-oxopropyl | -0.32 | -0.35 |
| aminomethyl | -0.11 | -0.36 |
| H | 0.00 | -0.51 |
| dimethylamino | 0.02 | -0.41 |
| hydroxymethyl | 0.06 | -0.30 |
(R = H: 3.15 eV)